[1,3] shift of a group: 6 computed examples (electronic energies, gas phase; closed-shell steps only; machine-learned potential)

(barrier, reaction energy; kcal/mol)
CC1=C(SN=S)C1C | C[C@@H]1C(=S)[C@@]1(C)N=S | 29.4 ± 2.1 | -12.1 ± 2.1
O=C(C#CF)N1CC1 | FC#CC1=NCCO1 | 43.8 ± 0.6 | -16.0 ± 0.6
CCC1(C)C(=C=O)CN1P | CC/C(C)=C1/CN(P)C1=O | 48.3 ± 2.1 | -28.5 ± 0.7
FC(Cl)=C=C1CCCNS1 | FC#CC1(Cl)CCCNS1 | 55.9 ± 0.7 | 14.8 ± 0.7
CSCC#CCF | C=C=C(CF)SC | 58.3 ± 0.5 | -2.1 ± 0.5
CNC1=CC1(C)N | CNC1(N)C=C1C | 59.0 ± 0.5 | 1.8 ± 0.5